Computed reactions and their energies (gas phase, electronic energies; products apart; closed-shell steps only; ±3 kJ/mol)

C=C1CN(C)C(OC)=CC1C
1. CO[C@]12C[C@@]3(CN1C)[C@H](C)[C@H]32; ΔE = 251 kJ/mol
2. C=C1CN(C)C=CC1C.C=O; ΔE = 64 kJ/mol  (loss of formaldehyde)